Isomers by computed energy, kcal/mol (electronic energies, gas phase; best shapes found; from a machine-learned potential, ±0.6 kcal/mol)

isomer,energy
S[C@H]1CCC[C@]2(N1)ON=CS2,0.0
O=NCSC1=NC(S)CCC1,24.8
S[C@H]1CCC[C@@H]2SC=NON12,36.7
C=NON1C(=S)CCCC1S,46.0
O=NCSC1=[NH+]C([S-])CCC1,47.4

isomer,energy
C[C@H]1OCC[C@H](F)N1C,0.0
C[C@H]1OC[C@@H](CF)N1C,10.1
C=C(CF)N(C)C(C)O,18.4
C=CN(C)C(CO)CF,22.6
C=COCC(CF)NC,29.3
CC1OCC([CH-]F)[NH+]1C,74.7

isomer,energy
C=C(C)C(C)C(C)=N,0.0
C=C(C)N/C(C)=C/C,7.1
C=C1NC(C)(C)C1C,8.9
C=CNC(C)(C)C=C,13.4
C[C@H]1[C@@H]2CN2C1(C)C,26.9

isomer,energy
CON1[C@H](C)CC[C@H]1C#N,0.0
C=C1C(=N)CON1C(C)C,11.3
C=C(C#N)N(OC)C(C)C,13.2

isomer,energy
NC1=CCC[C@H]2S[C@@]12Br,0.0
C/C=C\C(N)=C(\Br)C=S,10.0
C=C/C(N)=C(/Br)C(C)=S,11.7
CC/C=C(/N)C(Br)=C=S,25.6

isomer,energy
CC(C=C=O)C(=O)/C=C/CO,0.0
C[C@H]1C(=C=O)[C@@]1(O)/C=C/CO,27.4
C[C@H]1C(=C=O)[C@]1(O)/C=C/CO,27.4
CC(C#CO)C(=O)/C=C/CO,29.0
CC(C#CO)/C(O)=C/C=C/O,32.4

isomer,energy
C=NCCON=O,0.0
O=NCN1CCO1,41.0
O=NCN1[CH-]C[OH+]1,134.8

isomer,energy
C#C/C(=C\NC)C1BO1,0.0
C#CC(/C=[NH+]/C)=C1/[BH2-]O1,7.7
C=C=C(/C=N/C)C1=[O+][BH2-]1,18.9
C#C/C(C[NH+]=C)=C1/[BH2-]O1,44.8

isomer,energy
C=C(C#CC)CNO,0.0
CC#CC(C)CN=O,3.1
CC=C=C(C)CN=O,3.6
CC#CC1(C)CN1O,9.3
C=C=C=C(C)CNO,10.2

isomer,energy
CC1OCC(=S)C1(C)C,0.0
COC1CC(=S)C1(C)C,22.8
COC(CC=S)=C(C)C,25.7
C=C(C)C(CC=S)OC,28.0
COC1C=C(S)C1(C)C,29.5